Easiest reactions found, calculated (gas phase, electronic energies; products apart; machine-learned potential, ±0.018 eV)

reactant: N/N=C/CCO
product: C=CNN.C=O
barrier: 1.87 eV
reaction energy: 1.28 eV

reactant: N/N=C/CCO
product: N.N#CCCO
barrier: 2.74 eV
reaction energy: -0.82 eV

reactant: N/N=C/CCO
product: C=C/C=N/N.O
barrier: 3.05 eV
reaction energy: 0.45 eV

reactant: N/N=C/CCO
product: NN/C=C\CO
barrier: 3.14 eV
reaction energy: 0.54 eV

reactant: N/N=C/CCO
product: N=NCCCO
barrier: 3.16 eV
reaction energy: 0.33 eV

reactant: N/N=C/CCO
product: C/C=N/N.C=O
barrier: 4.09 eV
reaction energy: 0.89 eV